Isomers by computed energy, kJ/mol (gas phase, electronic energies; best shapes found; machine-learned potential)

C[C@H]1Nc2ccoc2[C@@H]1F  0
C=C=C1NC(C)(F)C=C1O  56 ± 3
C=C=C1N[C@H](C)[C@@H](F)C1=O  76 ± 3
C=C=C1NC(C)C(F)=C1O  117 ± 3
C=C=C1N[C@@H]2C[C@@]1(O)[C@@H]2F  166 ± 3
C=C=C=C(O)C(F)C(C)=N  173 ± 3
C=C=C1[NH2+]C(C)C(F)=C1[O-]  270 ± 3

---

CCC#C/C=C/CC  0
CCC#C[C@H]1C[C@@H]1C  32 ± 1
CC=C=CC1CCC1  36 ± 1
CC=C=C=CCCC  44 ± 1